Ring closure (ring of 6), calculated reaction energy and barrier (gas phase, no zero-point energy; ±0.7 kcal/mol)

(reaction energy, barrier; kcal/mol)
- C=C=C=NC(=S)C(C)(C)N=C → C=NC(C)(C)C1=NC#CCS1: +14.8, 32.0
- O=C=C(OC(Br)=C=S)C1CN1 → O=C=C1OC(Br)=C([S-])[NH+]2CC12: -4.9, 7.1
- C=N/C=N\C(=C)C(C)=O → CC(=O)C1=NC=NCC1: -25.1, 15.8
- CC(=N)SC=C=C=O → CC1=[NH+]C([O-])=C=CS1: +9.4, 13.2